C=CB(O)O with 8 partners: lowest calculated barriers found (gas phase, electronic energies; relative to separate molecules; products apart, ions in contact; ±3 kJ/mol)

- ozone → OB(O)C1COOO1 (barrier 18 kJ/mol, reaction energy -226 kJ/mol)
- 1,3-butadiene → OB(O)C1CC=CCC1 (barrier 88 kJ/mol, reaction energy -174 kJ/mol)
- N,N-dimethylvinylamine → C=CB([O-])O.CC=[N+](C)C (barrier 104 kJ/mol, reaction energy +97 kJ/mol)
- phosphaethene → C=PCCB(O)O (barrier 112 kJ/mol, reaction energy -99 kJ/mol)
- acetic acid → CC(=O)OC(C)B(O)O (barrier 131 kJ/mol, reaction energy -65 kJ/mol)
- water → C=C.OB(O)O (barrier 157 kJ/mol, reaction energy -56 kJ/mol)
- methyl vinyl ether → C=CB(O)OC(C)OC (barrier 184 kJ/mol, reaction energy -77 kJ/mol)
- ammonia → NCCB(O)O (barrier 197 kJ/mol, reaction energy -80 kJ/mol)